Calculated relative energies of isomers, kJ/mol (electronic energies, gas phase; best shapes found; machine-learned potential)

isomer,energy
C=C1CC(=O)C(O)(C[Si](C)(C)C)C1,0
C=C(C)CC(=O)C(=O)C[Si](C)(C)C,5 ± 4
C=C1COC(C[Si](C)(C)C)C(=O)C1,34 ± 4

isomer,energy
C/N=N/CCF,0
CN/N=C/CF,0
CNN/C=C/F,54 ± 2

isomer,energy
CCC1CC(C)=CC1=C=O,0
C=C(C=C=C=O)C(C)CC,125 ± 2
C=C(C=C=C=O)CCCC,126 ± 2
CC[C@@H]1C[C@@]1(C)C=C=C=O,159 ± 2

isomer,energy
O=C(CO)C1(O)CCCO1,0
O=C(CO)C(=O)CCCO,28 ± 2
O=C(CCCO)/C(O)=C\O,36 ± 2
O=C(CO)/C(O)=C/CCO,37 ± 2
O=C(CCCO)C1(O)CO1,98 ± 2
OCC/C=C1/OC1(O)CO,177 ± 2